Lowest calculated barriers found (gas phase, electronic energies; reactants and products apart)

**CNC(=O)C(=O)C1CS1**
  CNC(=O)C(=O)/C=C/S   barrier 49.7 ± 2.1 kcal/mol   ΔE -1.9 ± 0.6 kcal/mol
  C/N=C1\O[C@]1(O)[C@H]1CS1   barrier 52.0 ± 0.6 kcal/mol   ΔE 45.8 ± 0.6 kcal/mol
  CNC(=O)C(=O)/C=C\S   barrier 52.7 ± 2.1 kcal/mol   ΔE -3.4 ± 0.6 kcal/mol
  C=C(S)C(=O)C(=O)NC   barrier 59.5 ± 2.1 kcal/mol   ΔE 3.0 ± 0.6 kcal/mol
  CNC(=O)/C(O)=C1/CS1   barrier 77.6 ± 0.6 kcal/mol   ΔE 13.6 ± 0.6 kcal/mol  ([1,3] hydrogen shift)
**CC1S/C1=C1\COC=N1**
  C/C=C(/[S-])C1=[N+]=COC1   barrier 23.7 ± 2.1 kcal/mol   ΔE 22.3 ± 2.1 kcal/mol  (ring opening)
  C=C(/N=C\[O-])C1=[S+]C1C   barrier 46.1 ± 2.1 kcal/mol   ΔE 43.7 ± 2.1 kcal/mol  (ring opening)
  C=C/C(S)=C1/COC=N1   barrier 51.7 ± 0.7 kcal/mol   ΔE -7.8 ± 0.7 kcal/mol
**NOC(=O)C1=CNC1**
  C=C(C=N)C(=O)ON   barrier 27.9 ± 0.6 kcal/mol   ΔE -16.0 ± 0.6 kcal/mol  (ring opening)
  N=CC1=C(ON)OC1   barrier 50.2 ± 0.6 kcal/mol   ΔE 20.6 ± 0.6 kcal/mol  ([1,5] shift of a group)
  N=O.O=C=C1CNC1   barrier 73.4 ± 0.6 kcal/mol   ΔE 54.4 ± 2.1 kcal/mol
  NO/C(O)=C1\C=NC1   barrier 82.7 ± 0.6 kcal/mol   ΔE 20.1 ± 0.6 kcal/mol  ([1,5] hydrogen shift)
**CBC.O=[N+]([O-])CCBr**
  CB(C)O[NH+]([O-])CCBr   barrier 18.6 ± 0.6 kcal/mol   ΔE -33.9 ± 0.6 kcal/mol  (addition)
  C[BH-]1CON(CCBr)[OH+]1   barrier 51.4 ± 2.1 kcal/mol   ΔE 0.0 ± 0.6 kcal/mol